Lowest calculated barriers found (gas phase, no zero-point energy; reactants and products apart; closed-shell steps only)

Reactant: Fc1noson1Cl.O=C1C[C@H]2S[C@@H]12
Product: F[C@]1(OC2=C[C@H]3S[C@@H]23)NOSON1Cl
Barrier: 1.79 ± 0.04 eV
Reaction energy: 0.23 ± 0.04 eV

Reactant: C=C(C)[C@H](O)[C@H](C)Cl
Product: C=CC(O)C(=C)C.Cl
Barrier: 2.44 ± 0.02 eV
Reaction energy: 1.01 ± 0.02 eV

Reactant: C=C(C)[C@H](O)[C@H](C)Cl
Product: C=C(C)C(=O)CC.Cl
Barrier: 2.45 ± 0.03 eV
Reaction energy: 0.16 ± 0.02 eV

Reactant: C=C(C)[C@H](O)[C@H](C)Cl
Product: C=CCl.CC(C)=CO
Barrier: 2.68 ± 0.02 eV
Reaction energy: 1.17 ± 0.02 eV

Reactant: C=C(C)[C@H](O)[C@H](C)Cl
Product: CC(C)C(=O)C(C)Cl
Barrier: 2.90 ± 0.03 eV
Reaction energy: -0.49 ± 0.02 eV

Reactant: C=C(C)[C@H](O)[C@H](C)Cl
Product: C[C@H](Cl)[C@H]1OC1(C)C
Barrier: 2.99 ± 0.03 eV
Reaction energy: 0.37 ± 0.02 eV

Reactant: C=C(C)[C@H](O)[C@H](C)Cl
Product: C=C(C)/C=C(\C)Cl.O
Barrier: 3.26 ± 0.02 eV
Reaction energy: 0.63 ± 0.02 eV

Reactant: C=C(C)[C@H](O)[C@H](C)Cl
Product: C=C(C)C=O.CCCl
Barrier: 4.14 ± 0.02 eV
Reaction energy: 0.56 ± 0.02 eV

Reactant: C=NCCN=N.CNOC#CBr
Product: C=NC/C=N/N/C(=C/Br)ONC
Barrier: 1.16 ± 0.04 eV
Reaction energy: -2.57 ± 0.04 eV

Reactant: ClCN(CBr)C1CCCC1
Product: C=NCBr.ClC1CCCC1
Barrier: 3.60 ± 0.03 eV
Reaction energy: 0.82 ± 0.03 eV

Reactant: CC(=N)C(=O)[SiH2]Cl
Product: CC#N.[C-]#[O+].[SiH3]Cl
Barrier: 2.46 ± 0.02 eV
Reaction energy: 0.43 ± 0.02 eV

Reactant: CC(=N)C(=O)[SiH2]Cl
Product: CC(=N)/C(O)=[SiH]\Cl
Barrier: 2.69 ± 0.02 eV
Reaction energy: 1.01 ± 0.02 eV

Reactant: CC(=N)C(=O)[SiH2]Cl
Product: C=C1NC1(O)[SiH2]Cl
Barrier: 2.95 ± 0.09 eV
Reaction energy: 1.45 ± 0.02 eV

Reactant: CC(=N)C(=O)[SiH2]Cl
Product: C=C(N)C(=O)[SiH2]Cl
Barrier: 3.07 ± 0.02 eV
Reaction energy: 0.03 ± 0.02 eV

Reactant: CC12CN1C2=O.NCOC(N)=S
Product: CC1(C(=O)NCOC(N)=S)CN1
Barrier: 1.20 ± 0.04 eV
Reaction energy: -2.11 ± 0.04 eV

Reactant: CC12CN1C2=O.NCOC(N)=S
Product: CC1CN1C(=O)NC(=S)OCN
Barrier: 1.59 ± 0.04 eV
Reaction energy: -1.75 ± 0.04 eV

Reactant: C[C@H]1CC[Si@@](F)(CS)NC1
Product: C[C-]1CC[Si](F)(CS)[NH2+]C1
Barrier: 3.52 ± 0.03 eV
Reaction energy: 3.35 ± 0.03 eV

Reactant: C[C@H]1CC[Si@@](F)(CS)NC1
Product: CC[C@H]1CN[Si@](F)(CS)C1
Barrier: 3.78 ± 0.03 eV
Reaction energy: 0.16 ± 0.03 eV

Reactant: C[C@H]1CC[Si@@](F)(CS)NC1
Product: C=C(C)CC[Si](N)(F)CS
Barrier: 3.78 ± 0.03 eV
Reaction energy: 0.39 ± 0.03 eV

Reactant: C[C@H]1CC[Si@@](F)(CS)NC1
Product: CCC(C)CN/[Si](F)=C/S
Barrier: 3.87 ± 0.03 eV
Reaction energy: 2.22 ± 0.03 eV

Reactant: C[C@H]1CC[Si@@](F)(CS)NC1
Product: CC1CC=[Si](F)NC1.CS
Barrier: 4.10 ± 0.03 eV
Reaction energy: 2.77 ± 0.03 eV

Reactant: C[C@H]1CC[Si@@](F)(CS)NC1
Product: CCC(C)C/N=[Si](\F)CS
Barrier: 4.30 ± 0.03 eV
Reaction energy: 2.23 ± 0.03 eV

Reactant: C[C@H]1CC[Si@@](F)(CS)NC1
Product: C/C=C/C[Si](F)(CN)CS
Barrier: 4.40 ± 0.03 eV
Reaction energy: 1.61 ± 0.03 eV

Reactant: C[C@H]1CC[Si@@](F)(CS)NC1
Product: C=N[Si](F)(CS)CCCC
Barrier: 4.72 ± 0.03 eV
Reaction energy: 1.02 ± 0.03 eV

Reactant: N#C[C@H]1[C@@H]2S[C@H]12
Product: N#C/C=C\C=S
Barrier: 1.30 ± 0.02 eV
Reaction energy: -1.25 ± 0.02 eV

Reactant: N#C[C@H]1[C@@H]2S[C@H]12
Product: N#C/C=C/C=S
Barrier: 1.38 ± 0.02 eV
Reaction energy: -1.25 ± 0.02 eV

Reactant: N#C[C@H]1[C@@H]2S[C@H]12
Product: N#C[C@]12C[C@@H]1S2
Barrier: 3.14 ± 0.02 eV
Reaction energy: -0.06 ± 0.02 eV